Calculated relative energies of isomers, kcal/mol (electronic energies, gas phase; best shapes found; ±0.7 kcal/mol)

| isomer | energy |
|---|---|
| F[C@]1(Br)SN2CC[C@]1(F)S2 | 0 |
| F[C@@]1(Br)SN2CC[C@]1(F)S2 | 1 |
| FC1=CCN(S)SC1(F)Br | 12 |
| FC1=CCN([S-])[SH+]C1(F)Br | 65 |

| isomer | energy |
|---|---|
| FC(F)[C@@H]1C=C[C@H]2CO[C@@H]1C2 | 0 |
| OC[C@H]1C=C[C@H](C(F)F)C=C1 | 7 |
| FC(F)[C@@H]1C=C[C@H]2CO[C@H]2C1 | 15 |

| isomer | energy |
|---|---|
| CCC1(CC)SCCN1C | 0 |
| CCC(CC)=NCCSC | 7 |
| C=CN(C)C(S)(CC)CC | 16 |

| isomer | energy |
|---|---|
| C=C1SCC[Si]1(F)C(=O)OC | 0 |
| C=C[Si](F)(C(=O)OC)C(C)=S | 18 |
| C#C[Si](F)(CCS)C(=O)OC | 26 |
| C=C1SCC/C(=[O+]/C)O[Si-]1F | 32 |